Addition, calculated (gas phase, no zero-point energy; relative to separate molecules; closed-shell steps only; machine-learned potential)

barrier, reaction energy in kJ/mol
C=CCCC(=O)O.O=[O+][O-] | C=C(CCC(=O)O)OOO | 118 ± 9 | -205 ± 2
C=CN(C)C.O=C(O)CC(F)(F)F | CC(OC(=O)CC(F)(F)F)N(C)C | 23 ± 4 | -77 ± 4
C=CC(=C)C.O=C(O)CO | C=CC(C)COCC(=O)O | 265 ± 2 | -28 ± 2
C=C1NC1(O)Br.O/C=C\C(O)=S | C=C1N[C@]1(Br)O[C@H](O)/C=C(\O)S | 206 ± 4 | 25 ± 4
C=P.COc1ccc(CC(=O)O)cc1 | COc1ccc(CC(=O)OPC)cc1 | 53 ± 4 | -138 ± 4
C#N.CC(=O)O | C=C(O)OC=N | 195 ± 2 | 92 ± 2
C=C(C)C(O)S.O=CN=O | C=C(COCN=O)C(O)S | 162 ± 9 | -23 ± 9
O=C(O)CC(F)F.c1c[nH]cn1 | OC(O)(CC(F)F)C1C=NC=N1 | 194 ± 4 | 61 ± 4
CC(=O)NCC(=O)O.CCO | CCOC(O)(O)CNC(C)=O | 164 ± 3 | -16 ± 3
C=CN(C)C.N#CCC(=O)O | CN(C)CCOC(=O)CC#N | 183 ± 3 | -50 ± 3